Computed reactions, easiest found (gas phase, electronic energies; relative to separate molecules; products apart, ions in contact; closed-shell steps only; machine-learned potential)

From C/C=C1\SCNC1=S

| product | reaction energy (kJ/mol) | barrier (kJ/mol) | kind |
|---|---|---|---|
| C/C=C1\SCN=C1S | 23 ± 2 | 154 ± 2 | [1,3] hydrogen shift |
| C=NC(=S)/C(S)=C/C | 109 ± 2 | 260 ± 2 |  |
| C=CC1=C([S-])NC[SH+]1 | 210 ± 2 | 267 ± 2 | [1,4] hydrogen shift |
| C=CC1=C(S)NCS1 | 80 ± 2 | 267 ± 2 | [1,5] hydrogen shift |
| C=CC(=S)C(=S)NC | 66 ± 2 | 340 ± 2 |  |
| CCc1sc[nH+]c1[S-] | 20 ± 2 | 344 ± 2 | [1,4] hydrogen shift |
| C/C=C(/C=S)SC=N | 111 ± 2 | 364 ± 2 |  |

* * *

From CCC(N)(S)S.CCOC1=CC1

| product | reaction energy (kJ/mol) | barrier (kJ/mol) | kind |
|---|---|---|---|
| CCOC1(SC(N)(S)CC)CC1 | -205 ± 4 | 123 ± 4 | addition |
| C=C(CC(C)C(N)(S)S)OCC | -245 ± 4 | 163 ± 4 |  |
| CCOC1(NC(S)(S)CC)CC1 | -188 ± 4 | 197 ± 4 | addition |
| C=C(CCCC(N)(S)S)OCC | -240 ± 4 | 355 ± 4 |  |

* * *

From O=[S+]/N=C(\[O-])Cl.OC1=C(Cl)N(O)O1

| product | reaction energy (kJ/mol) | barrier (kJ/mol) | kind |
|---|---|---|---|
| O=C(Cl)N(S[O-])C1(O)O[N+](O)=C1Cl | 24 ± 9 | 70 ± 9 | addition |

* * *

From C/C=N/[C@@H](C)[C@@H](C)NO

| product | reaction energy (kJ/mol) | barrier (kJ/mol) | kind |
|---|---|---|---|
| C/C=N/[C@@H](C)[C@@H](C)[NH2+][O-] | 70 ± 3 | 201 ± 3 | [1,2] hydrogen shift |
| C/C=N/C(C)C(C)=N.O | -114 ± 3 | 257 ± 3 | loss of water |

* * *

From CNC1(Br)CN1C

| product | reaction energy (kJ/mol) | barrier (kJ/mol) | kind |
|---|---|---|---|
| CNC1=[N+](C)C1.[Br-] | 49 ± 2 | 67 ± 2 | dissociation |
| C=NC(C)(Br)NC | -90 ± 2 | 274 ± 9 |  |
| CBr.CNC1=NC1 | 71 ± 2 | 298 ± 2 | loss of bromomethane |

* * *

From CC(CBr)NS.CC1(Cl)C=C1N

| product | reaction energy (kJ/mol) | barrier (kJ/mol) | kind |
|---|---|---|---|
| C[C@@H](CBr)N(S)[C@]1(N)C[C@]1(C)Cl | -143 ± 4 | 189 ± 4 | addition |
| C[C@@H](CBr)N(S)[C@@H]1[C@@H](N)[C@@]1(C)Cl | -128 ± 4 | 321 ± 4 | addition |

* * *

From CP1OC(=O)C1(C)C#CN

| product | reaction energy (kJ/mol) | barrier (kJ/mol) | kind |
|---|---|---|---|
| C=POC(=O)C(C)=C=CN | 24 ± 3 | 157 ± 3 |  |
| C=PO/C(O)=C(\C)C#CN | 110 ± 3 | 255 ± 3 |  |
| C=PC(C)(C#CN)C(=O)O | 80 ± 3 | 267 ± 3 |  |
| CP1OC(=O)C1(C)C=C=N | -48 ± 3 | 307 ± 3 |  |

* * *

From C[C@@H]1[C@H]2S[C@@]12O

| product | reaction energy (kJ/mol) | barrier (kJ/mol) | kind |
|---|---|---|---|
| C/C=C(\O)C=S | -162 ± 2 | 109 ± 2 |  |
| C[C@@]1(O)[C@@H]2S[C@@H]21 | -29 ± 2 | 284 ± 2 |  |

* * *

From [O-]N=C=[SH+]

| product | reaction energy (kJ/mol) | barrier (kJ/mol) | kind |
|---|---|---|---|
| O=NC=S | 35 ± 8 | 181 ± 1 | [1,2] hydrogen shift |

* * *

From C=C(C)C(S)(Cl)SC

| product | reaction energy (kJ/mol) | barrier (kJ/mol) | kind |
|---|---|---|---|
| C=C(C)C(=S)SC.Cl | -3 ± 2 | 119 ± 2 | loss of hydrogen chloride |
| C=C(C)C(=S)Cl.CS | 51 ± 2 | 154 ± 2 | loss of methanethiol |
| C=S.CC(C)=C(S)Cl | 90 ± 2 | 173 ± 2 |  |
| CSC1(Cl)SC1(C)C | -28 ± 2 | 208 ± 2 |  |
| CSC(C)(C)C(=S)Cl | -29 ± 2 | 213 ± 2 |  |

* * *

From C=C([BH2-]N1[NH+]=C1C#CC)C(C)F

| product | reaction energy (kJ/mol) | barrier (kJ/mol) | kind |
|---|---|---|---|
| CC1=C=C2N[N+]23[BH2-]C3(C(C)F)C1 | 52 ± 4 | 133 ± 4 |  |
| C=C=C1C2=[NH+]N2[BH2-][C@@]1(C)[C@@H](C)F | -17 ± 4 | 193 ± 4 |  |

* * *

From C/C=C(\N)P[C@@H]1CC[C@@H]1S

| product | reaction energy (kJ/mol) | barrier (kJ/mol) | kind |
|---|---|---|---|
| CCC(N)=[PH]1SC2CCC21 | 79 ± 3 | 145 ± 3 |  |
| C[C@H]1S[C@H]2CC[C@H]2P[C@@H]1N | -45 ± 3 | 311 ± 3 |  |